Computed reactions and barriers (gas phase, electronic energies; relative to separate molecules; machine-learned potential, ±9 kJ/mol)

CCCN[BH:1]C.S=N[CH:2]1OC[O:3]1>>CCCN[BH-:1](C)[O:3]C/[O+]=[CH:2]\N=S
broken C2–O3; formed B1–O3
activation energy 144 kJ/mol, energy change -24 kJ/mol